Lowest calculated barriers found (gas phase, electronic energies; relative to the pair in contact; products in contact; from a machine-learned potential, ±0.6 kcal/mol)

{"reactant": "C=C[O-].CS(=O)(=O)CO", "reactions_kcal_mol": [{"product": "C=CO.C=S(=O)([O-])CO", "barrier": 10.5, "reaction_energy": 10.1, "type": "hydrogen transfer between molecules"}, {"product": "C=S(=O)([O-])CO.CC=O", "barrier": 21.1, "reaction_energy": 7.5, "type": "hydrogen transfer between molecules"}, {"product": "C=COC.O=S([O-])CO", "barrier": 31.0, "reaction_energy": 0.6, "type": "substitution at carbon"}, {"product": "C=COCS(C)(=O)=O.[OH-]", "barrier": 46.2, "reaction_energy": 15.6, "type": "substitution at carbon"}]}